Calculated reaction path (gas phase, no zero-point energy; machine-learned potential, ±0.5 kcal/mol)

CC(C)(N)CC=O → C=CO.CC(C)=N

Start (Å)
C 0.3 0.8 1.3
C 0.1 0.4 -0.1
C -0.8 1.4 -0.8
N 1.3 0.3 -0.8
C -0.7 -1.0 -0.2
C 0.0 -2.1 0.5
O 0.9 -2.7 0.0
H -0.6 0.8 1.9
H 0.8 1.7 1.3
H 1.0 0.1 1.8
H -0.2 2.4 -0.8
H -1.7 1.6 -0.3
H -1.0 1.2 -1.9
H 1.9 -0.5 -0.5
H 1.2 0.1 -1.8
H -1.7 -0.8 0.2
H -0.8 -1.3 -1.3
H -0.3 -2.2 1.6

Saddle point (Å), 38.0 kcal/mol above the start
C 0.5 0.8 1.3
C 0.3 0.7 -0.2
C -0.6 1.6 -0.9
N 1.3 0.1 -0.8
C -1.1 -1.4 -0.2
C -0.1 -2.0 0.5
O 1.1 -2.2 0.1
H -0.4 0.9 1.8
H 1.0 1.8 1.4
H 1.1 0.0 1.7
H -0.2 2.6 -0.9
H -1.6 1.6 -0.4
H -0.8 1.2 -1.9
H 1.5 -1.0 -0.4
H 1.2 0.0 -1.8
H -2.1 -1.2 0.3
H -1.1 -1.3 -1.2
H -0.3 -2.2 1.6

Product (Å), 13.5 kcal/mol from the start
C 0.2 1.2 0.9
C 0.3 1.1 -0.6
C -0.0 2.3 -1.4
N 0.6 -0.0 -1.1
C -1.2 -2.3 0.8
C 0.1 -2.6 1.2
O 1.2 -2.1 0.6
H -0.9 1.5 1.1
H 0.8 2.1 1.2
H 0.5 0.3 1.3
H 0.6 3.1 -1.2
H -1.0 2.7 -1.2
H 0.1 2.1 -2.5
H 1.0 -1.5 -0.1
H 0.7 0.0 -2.2
H -2.0 -2.8 1.3
H -1.4 -1.6 0.0
H 0.3 -3.3 1.9

Changing bonds at start, saddle and product (Å; atoms numbered as listed): C2–C5 1.56, 2.51, 4.00; N4–H14 1.01, 1.12, 1.84; O7–H14 2.49, 1.42, 0.98